Computed reactions and barriers (gas phase, no zero-point energy; products apart; closed-shell steps only; from a machine-learned potential, ±0.5 kcal/mol)

COC[C@@H]1OCC[C@H:2]([OH:3])[CH2:1]1>>COCC1OCC[CH:2]=[CH:1]1.[OH2:3]
broken C1–H4, C2–O3; formed O3–H4
ΔE +15 kcal/mol; barrier 75 kcal/mol

COC[C@H:1]1[CH2:2][C@@H](O)CC[O:3]1>>COC/[CH:1]=[CH:2]/C(O)CC[OH:3]
broken C1–O3, C2–H4; formed O3–H4
ΔE +15 kcal/mol; barrier 84 kcal/mol

COC[C@H:1]1[CH2:2][C@@H](O)CC[O:3]1>>COC/[CH:1]=[CH:2]\C(O)CC[OH:3]
broken C1–O3, C2–H4; formed O3–H4
ΔE +18 kcal/mol; barrier 89 kcal/mol

COC[C@@H]1OCC[C@H:2]([OH:3])[CH2:1]1>>COCC(OCC[CH:2]=[O:3])[CH3:1]
broken C1–C2, O3–H4; formed C1–H4
ΔE +12 kcal/mol; barrier 90 kcal/mol

O[C@H]1CCO[C@@H:4]([CH2:3][O:2][CH3:1])C1>>O[C@H]1CCO[C@H:4]([CH:3]=[O:2])C1.[CH4:1]
broken C1–O2, C3–H5, C4–H6; formed C1–H6, C4–H5
ΔE +3 kcal/mol; barrier 93 kcal/mol

COC[C@@H]1OC[CH2:3][C@H:2](O)[CH2:1]1>>COCC(OC/[CH:3]=[CH:2]/O)[CH3:1]
broken C1–C2, C3–H4; formed C1–H4
ΔE +21 kcal/mol; barrier 124 kcal/mol